Calculated reaction energies (gas phase, no zero-point energy; reactants and products apart; closed-shell steps only)

# CCCCC(C)(N)CO

| product | reaction energy (kcal/mol) |
|---|---|
| C.CCCCC(=N)CO | +13.2 ± 0.6 |
| C=O.CCCCC(C)N | +22.8 ± 0.6 |
| CCCCC(C)=N.CO | +20.4 ± 0.6 |

---

# CC(C)(C)CC(N)CN

| product | reaction energy (kcal/mol) |
|---|---|
| CC(C)(C)C/C=C/N.N | +9.0 ± 0.6 |
| C=C(N)CC(C)(C)C.N | +7.2 ± 0.6 |
| CC(C)(C)CC=N.CN | +18.5 ± 0.6 |
| C=N.CC(C)(C)CCN | +23.2 ± 0.6 |
| CC(C)(C)/C=C/N.CN | +20.4 ± 0.6 |

---

# N=C1CCSS1.O=C(O)/C=C/S

| product | reaction energy (kcal/mol) |
|---|---|
| O=C(O)[C@@H](C=S)N[C@H]1CCSS1 | -5.7 ± 0.8 |
| O=C(O)CC(S)/N=C1/CCSS1 | -18.4 ± 0.8 |

---

# c1ccc(C2CC2)cc1

| product | reaction energy (kcal/mol) |
|---|---|
| C=CCc1ccccc1 | -4.9 ± 0.4 |
| C/C=C/c1ccccc1 | -9.4 ± 0.4 |
| C=C(C)c1ccccc1 | -8.9 ± 0.4 |
| C=C/C=C1/C=CC=CC1 | +20.1 ± 0.4 |
| C1=CC2C=CC1=CCC2 | +54.3 ± 0.4 |
| C1=C[C@@H]2[C@H](C=C1)C21CC1 | +43.5 ± 0.4 |
| C1=CC2(C=CC1)[C@@H]1C[C@@H]12 | +52.2 ± 0.4 |
| C1=CC(=C2CC2)C=CC1 | +36.9 ± 0.4 |
| C1=CC=CCC=1C1CC1 | +75.6 ± 0.4 |

---

# CC#CC1C=C1.CC1=CC(=N)O1

| product | reaction energy (kcal/mol) |
|---|---|
| CC#C[C@@H]1[C@@H]2NC3=C[C@@](C)(O3)[C@H]12 | -2.0 ± 0.8 |

---

# CC(=O)[C@@H]1C[C@@H]1[C@@H]1CO1

| product | reaction energy (kcal/mol) |
|---|---|
| CC(=O)[C@@H]1C[C@@H]1CC=O | -22.8 ± 0.4 |
| CC(=O)[C@H]1C[C@H]1C(C)=O | -28.3 ± 0.4 |
| CC(=O)C1C/C1=C/CO | -1.3 ± 0.4 |

---

# N#C[C@@H]1C[C@H]1CC(=O)O

| product | reaction energy (kcal/mol) |
|---|---|
| N=C=CC/C=C\C(=O)O | +20.8 ± 0.6 |
| C[C@@H]1C[C@H]1C#N.O=C=O | -6.2 ± 0.6 |
| N#C[C@@H]1C[C@H]1C=C=O.O | +37.3 ± 0.6 |
| C=C(O)O.N#CC1C=C1 | +75.5 ± 0.6 |
| OC1(O)CC2CC2=C=N1 | +72.4 ± 0.6 |
| C=C(C=C=N)CC(=O)O | +16.3 ± 0.6 |

---

# C[C@@H]1C[C@@H]2COC=CP2C1

| product | reaction energy (kcal/mol) |
|---|---|
| C=CCC(C)C/P=C\C=O | +28.5 ± 0.7 |
| C=CCC(C)C/P=C/C=O | +26.7 ± 0.7 |
| C=C1CC(C)CP1CC=O | +4.3 ± 0.7 |
| C=CP1C[C@H](C)C[C@@H]1C=O | +5.9 ± 0.7 |
| C[C@H]1CP2C[C@@H]3OC[C@@]32C1 | +24.9 ± 0.7 |